Computed reactions and their energies (gas phase, electronic energies; reactants and products apart; closed-shell steps only; ±3 kJ/mol)

**C=C(O)CC(C)(C)NC**
* C=C(C)NC.C=C(C)O, ΔE = 72 kJ/mol
* CN1C(C)(C)CC1(C)O, ΔE = -6 kJ/mol
* C[NH+]1C[C-](O)CC1(C)C, ΔE = 262 kJ/mol
* C=C=CC(C)(C)NC.O, ΔE = 124 kJ/mol
* C=C=O.CNC(C)(C)C, ΔE = 73 kJ/mol


**CN1C[C@@](C)(O)[C@H]1C#CN**
* C=NCC(C)(O)C=C=CN, ΔE = -51 kJ/mol


**CC1=CC=C2CC1N2**
* C=C1C=CC(C)=CN1, ΔE = -333 kJ/mol
* CC1=CCC(=N)C=C1, ΔE = -332 kJ/mol


**CN1CO[C@@H](Br)C[C@]1(N)CO**
* CNCOC(Br)CC(=N)CO, ΔE = 50 kJ/mol


**CC(C)CC(N)(N)F**
* CC(C)CC(=N)N.F, ΔE = 33 kJ/mol
* CC(C)/C=C(/N)F.N, ΔE = 101 kJ/mol
* CC(C)C.N=C(N)F, ΔE = 51 kJ/mol
* C[C@@H]1CN[C@](N)(F)C1.[H][H], ΔE = 107 kJ/mol


**CCON1CS[C@@](C)(F)[C@H]1N**
* CC1(F)SCN=C1N.CCO, ΔE = -124 kJ/mol


**CC(O)/C=C/P.CN1C=CN1**
* C[C@@H](O)C[C@H](P)[C@H]1C=NN1C, ΔE = -147 kJ/mol


**FC1=COC12CO2**
* O=C/C(F)=C1\CO1, ΔE = -83 kJ/mol
* O=C1CC(F)=CO1, ΔE = -286 kJ/mol